Lowest calculated barriers found (gas phase, no zero-point energy; reactants and products apart; closed-shell steps only; ±3 kJ/mol)

Reactions of C[C@@]12CN[C@@H](C=N1)OC2

| product | reaction energy (kJ/mol) | barrier (kJ/mol) |
|---|---|---|
| C=O.CC1=NC=CNC1 | +94 | 168 |
| C=N.CC1=NC=COC1 | +128 | 202 |
| CC1(CO)CN=CC=N1 | +9 | 223 |
| C=NC1CN=C(C)CO1 | +41 | 303 |
| C=NC1(C)CN=COC1 | +24 | 319 |
| CC1(C=N)COC=CN1 | +35 | 323 |
| [C-]#[N+]C1(C)CNCOC1 | +47 | 351 |
| CC1(CO)CNC=C=N1 | +184 | 372 |
| CC1=N[C@H]2[C@@H](OC1)N2C | +101 | 436 |
| C=N[C@H]1C=N[C@H](C)CO1 | +58 | 509 |


Reactions of N=C1CC[C@@H]1[C@@H](N)O

| product | reaction energy (kJ/mol) | barrier (kJ/mol) |
|---|---|---|
| N=CC1CCC1=N.O | +62 | 224 |
| N#CCCCC(N)O | -85 | 356 |


Reactions of O=C1OC(F)(N2CC2)S1

| product | reaction energy (kJ/mol) | barrier (kJ/mol) |
|---|---|---|
| FC(=S)N1CC1.O=C=O | -24 | 85 |
| O=C(F)N1CC1.O=C=S | -80 | 113 |
| O=C(F)OC(=S)N1CC1 | +10 | 221 |


Reactions of C=C(CC)PC.CN1CCON1

| product | reaction energy (kJ/mol) | barrier (kJ/mol) |
|---|---|---|
| CCC(CN1OCCN1C)PC | -83 | 220 |


Reactions of C=C1C(Cl)NCN1C=S

| product | reaction energy (kJ/mol) | barrier (kJ/mol) |
|---|---|---|
| C=C1C=NCN1C=S.Cl | +34 | 98 |
| C=NC(Cl)C(=C)NC=S | +59 | 264 |
| C=[NH+]C(Cl)C(=C)/N=C/[S-] | +238 | 266 |
| C=NC(Cl)/C(C)=N/C=S | +86 | 317 |


Reactions of CC(=S)[C@@H](CCl)[C@@H](C)S

| product | reaction energy (kJ/mol) | barrier (kJ/mol) |
|---|---|---|
| C[C@H]1S[C@@](C)(S)[C@H]1CCl | -10 | 153 |
| C/C(S)=C/CCl.CC=S | +103 | 166 |
| C=C(S)[C@@H](CCl)[C@@H](C)S | +20 | 250 |
| C=C(C(C)=S)C(C)S.Cl | +62 | 261 |
| C.C[C@H]1SC(=S)[C@H]1CCl | +30 | 338 |


Reactions of C=C1CNC1=C.C[C@@H]1O[C@]1(C)Cl

| product | reaction energy (kJ/mol) | barrier (kJ/mol) |
|---|---|---|
| C=C1C[NH+](C(C)(Cl)C(C)[O-])C1=C | +66 | 221 |
| CC1=C(C[C@@]2(C)O[C@]2(C)Cl)NC1 | -105 | 241 |


Reactions of C/C(C#N)=N/C(C)Cl

| product | reaction energy (kJ/mol) | barrier (kJ/mol) |
|---|---|---|
| C/C=N/C(C)(Cl)C#N | +10 | 177 |


Reactions of C=C(F)CNN.C=CC#COO

| product | reaction energy (kJ/mol) | barrier (kJ/mol) |
|---|---|---|
| NNCC1(F)CC=C=C(OO)C1 | -145 | 97 |
| CC(C#COO)C/C(F)=C/NN | -110 | 146 |